Addition, calculated barrier and reaction energy (gas phase, electronic energies; relative to separate molecules; ±3 kJ/mol)

(barrier, reaction energy; kJ/mol)
- BCCCBr.C=C(Cl)C(=S)S → SC(S)=C(Cl)CBCCCBr: 76, -123
- CP1CCC=N1.C[C@H]1C(=N)[C@@H]1N → C[C@@H]1[C@@H](N)[C@]1(N)N1C=CCP1C: 120, -129
- CO/N=C(\C)F.S=C/N=C\Br → C=C(F)N(OC)C(S)/N=C\Br: 131, -9
- C/N=C1/[C@@H]2C[C@H]12.NC1=C(O)CC1 → C=N[C@]1([C@@]2(N)CC[C@@H]2O)[C@H]2C[C@H]21: 143, -95
- C=NC(=N)OC.CCOPO → C=NC(NP(O)OCC)OC: 201, -113